Calculated barriers for different R in [R]C1=CC(=O)OC1=O with acetylium (gas phase, electronic energies; relative to the pair in contact; lowest routes found; machine-learned potential)

R = hydroxymethyl: CC#[O+].O=C1C=C(CO)C(=O)O1 → CC(=O)OC(=O)/C(=C\C#[O+])CO

barrier, kJ/mol
CC#[O+].O=C1C=C(Br)C(=O)O1 → CC(=O)OC(=O)/C(Br)=C\C#[O+]: 66 ± 3
C=CC1=CC(=O)OC1=O.CC#[O+] → C=C/C(=C/C#[O+])C(=O)OC(C)=O: 63 ± 2
CC#[O+].O=C1C=C(CCl)C(=O)O1 → CC(=O)OC(=O)/C(=C\C#[O+])CCl: 68 ± 4
CC#[O+].O=C1C=CC(=O)O1 → CC(=O)OC(=O)/C=C\C#[O+]: 73 ± 2
CC#[O+].O=C1C=C(CO)C(=O)O1 → CC(=O)OC(=O)/C(=C\C#[O+])CO: 61 ± 2
C#CC1=CC(=O)OC1=O.CC#[O+] → C#C/C(=C/C#[O+])C(=O)OC(C)=O: 64 ± 2